Computed reactant, transition state and product (gas phase, electronic energies; machine-learned potential, ±0.6 kcal/mol)

NC1=CC(=O)SC1 → NC(C=S)C=C=O

Reactant (Å):
N 0.914 -1.225 -0.994
C 0.192 -0.312 -0.277
C -1.146 -0.278 -0.132
C -1.646 0.853 0.635
O -2.788 1.119 0.911
S -0.257 1.881 1.165
C 0.952 0.810 0.365
H 1.888 -1.323 -0.776
H 0.453 -2.077 -1.259
H -1.839 -1.002 -0.530
H 1.654 0.422 1.104
H 1.510 1.364 -0.388

Transition state (Å), 63.9 kcal/mol above it:
N 0.974 -1.329 -0.826
C 0.327 -0.173 -0.307
C -1.101 -0.088 -0.296
C -1.673 0.867 0.548
O -2.778 1.256 0.816
S -0.140 1.742 1.388
C 0.953 0.727 0.645
H 1.892 -1.469 -0.432
H 0.410 -2.147 -0.646
H -1.720 -0.685 -0.947
H 2.021 0.756 0.806
H 0.725 0.778 -0.930

Product (Å), at 45.5 kcal/mol:
N 0.853 -1.367 -0.392
C 0.377 0.022 -0.474
C -1.112 0.019 -0.595
C -2.029 0.594 0.159
O -2.968 1.025 0.691
S 0.122 1.607 1.810
C 0.942 0.831 0.662
H 1.865 -1.405 -0.402
H 0.532 -1.783 0.474
H -1.534 -0.564 -1.402
H 2.032 0.824 0.685
H 0.809 0.433 -1.392

Bond lengths, start to saddle to product (Å; atoms in order): C4-S6 1.81, 1.95, 2.89; C7-H12 1.09, 1.59, 2.10; C2-H12 2.14, 1.20, 1.10


C=CCCP(=O)(OC)OC → C=CCC=P(O)(OC)OC ([1,3] hydrogen shift)

Reactant (Å):
C 0.528 -0.239 0.756
P 0.349 1.265 -0.196
O 1.570 1.796 -0.790
O -0.784 0.841 -1.228
C -0.991 1.671 -2.380
O -0.331 2.335 0.758
C -1.612 2.105 1.343
C 1.198 -1.356 -0.052
C 1.443 -2.567 0.794
C 0.883 -3.757 0.585
H 1.133 0.019 1.629
H -0.450 -0.564 1.114
H -1.537 2.570 -2.100
H -0.033 1.946 -2.817
H -1.575 1.089 -3.082
H -1.550 1.348 2.123
H -1.927 3.046 1.781
H -2.331 1.790 0.587
H 2.141 -0.978 -0.448
H 0.569 -1.621 -0.901
H 2.112 -2.436 1.638
H 0.211 -3.921 -0.247
H 1.087 -4.597 1.233

Transition state (Å), 65.6 kcal/mol above it:
C 0.442 -0.317 0.807
P 0.213 1.117 -0.081
O 1.668 1.604 -0.160
O -0.412 0.965 -1.524
C -0.173 1.989 -2.502
O -0.624 2.233 0.659
C -2.020 2.010 0.889
C 0.646 -1.626 0.054
C 1.274 -2.657 0.941
C 0.733 -3.846 1.203
H 1.728 0.662 0.613
H -0.137 -0.398 1.721
H -0.640 2.923 -2.191
H 0.897 2.136 -2.627
H -0.621 1.641 -3.427
H -2.156 1.204 1.608
H -2.418 2.935 1.291
H -2.527 1.761 -0.041
H 1.301 -1.450 -0.804
H -0.289 -2.030 -0.345
H 2.215 -2.380 1.403
H -0.212 -4.138 0.762
H 1.217 -4.557 1.856

Product (Å), at 43.1 kcal/mol:
C -0.278 -0.539 0.612
P 0.087 0.936 0.024
O 1.575 1.549 0.062
O -0.177 1.045 -1.530
C 0.434 2.063 -2.334
O -0.681 2.107 0.763
C -2.111 2.048 0.836
C 0.069 -1.846 -0.060
C 1.131 -2.612 0.673
C 0.954 -3.812 1.224
H 2.040 1.208 0.829
H -0.702 -0.552 1.608
H 0.262 3.047 -1.901
H 1.501 1.885 -2.419
H -0.038 2.001 -3.308
H -2.418 1.290 1.552
H -2.442 3.028 1.160
H -2.533 1.813 -0.140
H 0.409 -1.647 -1.080
H -0.818 -2.478 -0.151
H 2.092 -2.117 0.770
H 0.002 -4.322 1.151
H 1.748 -4.313 1.759

Changing bonds at start, saddle and product (Å; atoms numbered as listed): C1-H11 1.09, 1.63, 2.91; O3-H11 3.03, 1.22, 0.96